Calculated reactions, lowest barriers found (gas phase, no zero-point energy; products apart; ±0.5 kcal/mol)

reaction, barrier, reaction energy (kcal/mol)
CC(=N)SC#CO -> CC#N.OC=C=S | 29.8 | -3.8
CC(=N)SC#CO -> CC#N.OC#CS | 53.0 | +10.1
CC(=N)SC#CO -> C=C=N.OC=C=S | 59.1 | +24.1
CC(=N)SC#CO -> CC(=N)[S+]=C=C[O-] | 59.3 | +13.8